Computed reactions and their energies (gas phase, no zero-point energy; reactants and products apart; machine-learned potential, ±2 kJ/mol)

Reactant: O=C=NC1=NN2CSC1C2
Product: C=S.O=C=NC1=CCN=N1
Reaction energy: 126 kJ/mol

Reactant: O=C=NC1=NN2CSC1C2
Product: O=C=NC1=CC[N+](C[S-])=N1
Reaction energy: 138 kJ/mol

Reactant: O=C=NC1=NN2CSC1C2
Product: N=C(N=C=O)C1CN=CS1
Reaction energy: -103 kJ/mol

Reactant: O=C=NC1=NN2CSC1C2
Product: O=C/N=C1/[C@@H]2CN3[C@@H](S2)N13
Reaction energy: 109 kJ/mol

---

Reactant: C/C(Cl)=C(/O)CCO
Product: C=C(O)C(C)Cl.C=O
Reaction energy: 95 kJ/mol

Reactant: C/C(Cl)=C(/O)CCO
Product: C=C=C(O)CCO.Cl
Reaction energy: 154 kJ/mol

Reactant: C/C(Cl)=C(/O)CCO
Product: C=C/C(O)=C(\C)Cl.O
Reaction energy: 44 kJ/mol

Reactant: C/C(Cl)=C(/O)CCO
Product: CC(Cl)=C=CCO.O
Reaction energy: 139 kJ/mol

Reactant: C/C(Cl)=C(/O)CCO
Product: C/C(O)=C(\C)Cl.C=O
Reaction energy: 80 kJ/mol

Reactant: C/C(Cl)=C(/O)CCO
Product: CC(O)(Cl)C1(O)CC1
Reaction energy: 23 kJ/mol

Reactant: C/C(Cl)=C(/O)CCO
Product: CC(Cl)=C=O.CCO
Reaction energy: 122 kJ/mol

---

Reactant: CC/C=C/NS.ClC1C=CC=C1
Product: CC/C=C/[NH+]([S-])C1CC=CC1Cl
Reaction energy: -35 kJ/mol

Reactant: CC/C=C/NS.ClC1C=CC=C1
Product: C/C=C/[C@@H](NS)[C@H]1C=C[C@H](Cl)C1
Reaction energy: -98 kJ/mol